Retro-[2+2] cycloaddition: 6 computed examples (gas phase, no zero-point energy; closed-shell steps only)

(barrier; kcal/mol)
CC(=O)[C@@H]1ON[Si@@H]1C | CC(=O)C=O.C[SiH]=N | 30 ± 2
CC1(C(N)=O)OCS1 | C=O.CC(=S)C(N)=O | 39 ± 1
N=CN1COC1(N)Cl | C=NC=N.NC(=O)Cl | 41 ± 1
O/C(Cl)=C1\C=NC1=S | C#N.OC(Cl)=C=C=S | 44 ± 2
NCC1(CO)COC1=O | C=O.NCC(=C=O)CO | 63 ± 1
O=C(F)CC1CCO1 | C=C.O=CCC(=O)F | 67 ± 1